Computed reactant, transition state and product (gas phase, electronic energies; machine-learned potential, ±0.5 kcal/mol)

C[C@H]1SCO[C@H]1F → CC(C=O)SCF

14
reactant, positions in Å
C 0.17 -1.83 0.64
C 0.60 -0.46 0.14
S 0.33 -0.23 -1.65
C -0.32 1.45 -1.37
O -0.04 1.80 -0.03
C -0.16 0.70 0.77
F -1.50 0.36 0.90
H -0.88 -2.01 0.43
H 0.76 -2.61 0.17
H 0.33 -1.90 1.72
H 1.65 -0.29 0.35
H -1.40 1.46 -1.55
H 0.18 2.17 -2.02
H 0.20 0.96 1.76

14
transition state, 65 kcal/mol above the reactant
C 0.52 -1.69 0.63
C 0.70 -0.27 0.11
S 0.06 -0.25 -1.59
C -0.77 1.13 -1.72
O 0.25 1.98 0.77
C -0.01 0.80 0.97
F -1.67 0.39 0.37
H -0.54 -1.90 0.73
H 0.99 -2.43 -0.01
H 0.98 -1.75 1.61
H 1.75 0.00 0.03
H -1.34 1.26 -2.63
H -0.69 1.90 -0.96
H -0.29 0.41 1.96

14
product, +9 kcal/mol relative to the reactant
C 0.98 -1.62 0.76
C 0.53 -0.26 0.24
S -0.51 -0.56 -1.22
C -0.95 1.11 -1.66
O 0.03 1.56 1.71
C -0.27 0.47 1.29
F -2.01 1.59 -0.92
H 0.13 -2.21 1.09
H 1.50 -2.18 -0.02
H 1.66 -1.49 1.60
H 1.38 0.36 -0.05
H -1.25 1.10 -2.71
H -0.10 1.78 -1.50
H -1.17 -0.07 1.65

Bond lengths, start to saddle to product (Å; atoms in order): C4-O5 1.42, 2.83, 3.54; C6-F7 1.38, 1.81, 3.02; C4-F7 2.78, 2.40, 1.38